[R]C1=CC1 with methanol (addition): calculated barriers against R (electronic energies, gas phase; relative to separate molecules; lowest routes found)

R = fluoro: CO.FC1=CC1 → COC1(F)CC1

barrier, reaction energy (kcal/mol)
dimethylamino: 27.7 ± 0.6, -38.9 ± 0.6
fluoro: 35.4 ± 0.4, -52.9 ± 0.4
hydroxy: 36.2 ± 0.2, -46.9 ± 0.2
methoxy: 37.9 ± 0.3, -46.2 ± 0.3
methylthio: 39.1 ± 0.5, -40.5 ± 0.5
allyl: 40.5 ± 0.3, -41.4 ± 0.3
dimethylphosphino: 40.8 ± 0.6, -36.7 ± 0.6
methoxycarbonyl: 41.0 ± 0.4, -44.9 ± 0.4
ethynyl: 41.4 ± 0.3, -39.6 ± 0.3